[1,3] shift of a group, calculated (gas phase, no zero-point energy; closed-shell steps only; from a machine-learned potential)

barrier in eV
CC(=O)CC=O → C=COC(C)=O: 2.21 ± 0.01
FC(F)(F)O/C=C\COC(F)(F)F → C=CC(OC(F)(F)F)OC(F)(F)F: 2.45 ± 0.04
CP(C)CC(=O)Cl → C=C(Cl)OP(C)C: 2.63 ± 0.02
CSC(=O)CCC(=O)O → COC(=S)CCC(=O)O: 2.82 ± 0.03
CC#CCC(=O)F → C=C=C(C)C(=O)F: 3.36 ± 0.02
CCC=O → C=COC: 4.11 ± 0.01